Computed reactions and their energies (gas phase, electronic energies; products apart, ions in contact; closed-shell steps only; ±0.7 kcal/mol)

C/C=N/C(=C/C)C(Cl)NC
* C/C=N/C(/C=[NH+]\C)=C/C.[Cl-], ΔE 8.5 kcal/mol  (dissociation)
* C/C=N/C(/C=[NH+]/C)=C/C.[Cl-], ΔE 6.8 kcal/mol  (dissociation)
* C=CC(=C\NC)/N=C/C.Cl, ΔE 20.4 kcal/mol  (loss of hydrogen chloride)

C/N=C1/OCCC1C
* C.C=NC1=CCCO1, ΔE 25.8 kcal/mol  (loss of methane)